Calculated reaction energies (gas phase, no zero-point energy; products apart; from a machine-learned potential)

{"reactant": "CC(=O)C1=CCN1O", "reactions_kcal_mol": [{"product": "C=C/C(=N/O)C(C)=O", "reaction_energy": -21.6, "error": 0.6, "type": "ring opening"}, {"product": "CC(=O)C1=NC=C1.O", "reaction_energy": 8.2, "error": 0.6, "type": "loss of water"}, {"product": "CC(=O)C1=[N+]([O-])CC1", "reaction_energy": -14.8, "error": 0.6, "type": "[1,4] hydrogen shift"}, {"product": "C=C(O)C1=CCN1O", "reaction_energy": 10.2, "error": 0.6, "type": "[1,3] hydrogen shift"}, {"product": "C/C(O)=C1\\C=CN1O", "reaction_energy": 11.1, "error": 0.6, "type": "[1,5] hydrogen shift"}]}

* * *

{"reactant": "O=N/C(Cl)=C1\\O[SiH2]1", "reactions_kcal_mol": [{"product": "O=[N+]=C(Cl)C([O-])=[SiH2]", "reaction_energy": 29.6, "error": 2.1, "type": "ring opening"}, {"product": "O=[N+]=C=C([O-])[SiH2]Cl", "reaction_energy": -41.9, "error": 0.5}, {"product": "O=N/C(Cl)=C\\[O+]=[SiH-]", "reaction_energy": 3.5, "error": 0.5}]}

* * *

{"reactant": "CC1=CCOC(=N)OC1=C=N", "reactions_kcal_mol": [{"product": "C=CC1(C)NC(=O)OC1=C=N", "reaction_energy": -21.6, "error": 0.8, "type": "[3,3] sigmatropic shift"}, {"product": "CC(=C=C=N)C1COC(=O)N1", "reaction_energy": -19.8, "error": 0.8, "type": "[3,3] sigmatropic shift"}, {"product": "C/C(=C/CO)C(=C=N)OC#N", "reaction_energy": 20.4, "error": 0.8}]}

* * *

{"reactant": "C[C@H](CS)S[C@@H]1[C@H]2OCN21", "reactions_kcal_mol": [{"product": "C=N[C@@H](C=O)S[C@H](C)CS", "reaction_energy": -31.4, "error": 0.7}, {"product": "C=C(C)S[C@@H]1[C@H]2OCN21.S", "reaction_energy": 20.2, "error": 0.7, "type": "loss of hydrogen sulfide"}]}